Lowest calculated barriers found (electronic energies, gas phase; products apart; closed-shell steps only; from a machine-learned potential)

Start: N#CC(O)(Cc1ccc(C(F)(F)F)cc1)c1ccco1

| product | barrier (eV) | reaction energy (eV) |
|---|---|---|
| C=C1C=CC(C(F)(F)F)=CC1N=C=C(O)c1ccco1 | 2.93 ± 0.06 | 2.70 ± 0.06 |

* * *

Start: N#CC(O)(Cc1ccc(N)cc1)C(F)(F)F

| product | barrier (eV) | reaction energy (eV) |
|---|---|---|
| N#C[C@@]1(C(F)(F)F)CC2=CC=C(N)C[C@H]2O1 | 3.00 ± 0.05 | 1.02 ± 0.05 |

* * *

Start: N#CC(O)Cc1ccc(F)cc1

| product | barrier (eV) | reaction energy (eV) |
|---|---|---|
| C=C1C=CC(F)=CC1.N#CC=O | 2.64 ± 0.04 | 2.36 ± 0.04 |
| N#C[C@@H]1C[C@]2(C=CC(F)=CC2)O1 | 3.52 ± 0.04 | 1.83 ± 0.04 |
| N#C[C@@H]1CC2=CC=C(F)C[C@@H]2O1 | 3.59 ± 0.04 | 1.10 ± 0.04 |
| Cc1ccc(F)cc1.N#CC=O | 4.17 ± 0.04 | 0.98 ± 0.04 |

* * *

Start: N#CC(O)(C[N+](=O)[O-])c1ccccc1

| product | barrier (eV) | reaction energy (eV) |
|---|---|---|
| N#CC(O)(CON=O)c1ccccc1 | 2.83 ± 0.04 | 0.03 ± 0.04 |
| N#CC(O)(/C=[N+](\[O-])O)c1ccccc1 | 2.85 ± 0.04 | 0.56 ± 0.04 |

* * *

Start: N#CC(O)(C[N+](=O)[O-])c1ccc(N)cc1

| product | barrier (eV) | reaction energy (eV) |
|---|---|---|
| N#CC(O)(CON=O)c1ccc(N)cc1 | 3.02 ± 0.05 | 0.03 ± 0.05 |
| N#CC(O)(/C=[N+](\[O-])O)c1ccc(N)cc1 | 3.05 ± 0.05 | 0.58 ± 0.05 |

* * *

Start: CCC(O)(C#N)Oc1ccccc1

| product | barrier (eV) | reaction energy (eV) |
|---|---|---|
| CCC(=O)C#N.O=C1C=CC=CC1 | 1.87 ± 0.04 | 1.23 ± 0.04 |
| CC.N#CC(=O)Oc1ccccc1 | 4.07 ± 0.04 | 0.37 ± 0.04 |

* * *

Start: CC#CCC(O)(C#N)C#CC

| product | barrier (eV) | reaction energy (eV) |
|---|---|---|
| C=C=C(C)C(C)=C=C(O)C#N | 1.81 ± 0.03 | -0.09 ± 0.03 |
| CC#CC1(C#N)C/C(=C\C)O1 | 3.24 ± 0.04 | -0.21 ± 0.03 |
| C=C=C=C(C#N)CC#CC.O | 3.24 ± 0.03 | 0.77 ± 0.03 |

* * *

Start: C[Si](C)(C)CC(O)C#N

| product | barrier (eV) | reaction energy (eV) |
|---|---|---|
| C=CC#N.C[Si](C)(C)O | 1.99 ± 0.03 | -0.57 ± 0.03 |
| C[Si](C)(C)CC=O.[C-]#[NH+] | 2.34 ± 0.03 | 1.26 ± 0.03 |
| C[Si](C)(C)/C=C/C#N.O | 2.99 ± 0.03 | 0.39 ± 0.03 |
| C[Si](C)(C)/C=C\C#N.O | 3.00 ± 0.03 | 0.40 ± 0.03 |
| C[Si](C)(C)C.N#CC=O | 3.94 ± 0.03 | 0.87 ± 0.03 |